Computed reactions and their energies (gas phase, no zero-point energy; reactants and products apart; closed-shell steps only; machine-learned potential)

C#COC.CP(C)C

| product | reaction energy (eV) |
|---|---|
| CO[C]CCP(C)C | -0.12 ± 0.02 |
| C.COC#CP(C)C | -0.41 ± 0.02 |

C#Cc1ccc(C#N)cc1.CP(C)C

| product | reaction energy (eV) |
|---|---|
| C=C(CP(C)C)c1ccc(C#N)cc1 | -1.58 ± 0.04 |
| C#CC1=CC(CP(C)C)C(C#N)=CC1 | 0.44 ± 0.04 |

C#CB(O)O.C=CO

| product | reaction energy (eV) |
|---|---|
| O=CC/C=C/B(O)O | -1.62 ± 0.02 |
| C=C(CC=O)B(O)O | -1.69 ± 0.02 |
| C#CB(O)OCCO | -0.41 ± 0.02 |
| C#CB(O)OC=C.O | 0.16 ± 0.02 |

C#COC(F)(F)F.C=CO

| product | reaction energy (eV) |
|---|---|
| C=C(CC=O)OC(F)(F)F | -2.59 ± 0.03 |
| O=CC/C=C/OC(F)(F)F | -2.54 ± 0.03 |
| C=CO/C=C/OC(F)(F)F | -1.70 ± 0.03 |
| C=COC(=C)OC(F)(F)F | -1.91 ± 0.03 |
| C=COC[C]OC(F)(F)F | 0.32 ± 0.03 |

C#CCF.C=CO

| product | reaction energy (eV) |
|---|---|
| O=CC/C=C/CF | -2.02 ± 0.02 |
| C=C(CF)CC=O | -2.10 ± 0.02 |
| OCCC=C=CF | -0.95 ± 0.02 |
| CC(O)C=C=CF | -1.03 ± 0.02 |

C#CCl.C=CO

| product | reaction energy (eV) |
|---|---|
| C=C(Cl)CC=O | -2.33 ± 0.02 |
| O=CC/C=C/Cl | -2.26 ± 0.02 |